Calculated reaction path (gas phase, no zero-point energy; machine-learned potential, ±0.6 kcal/mol)

CN(CS)C(C)(N)O → C[NH+](C[S-])C(C)(N)O ([1,3] hydrogen shift)

20
reactant, positions in Å
C 0.16 0.73 -1.60
N 0.23 0.58 -0.15
C 1.59 0.53 0.33
S 1.91 1.59 1.78
C -0.65 -0.46 0.39
C -0.43 -1.85 -0.18
N -2.00 -0.04 0.10
O -0.38 -0.58 1.77
H 0.68 -0.08 -2.14
H -0.88 0.74 -1.91
H 0.62 1.67 -1.89
H 2.26 0.85 -0.47
H 1.90 -0.47 0.65
H 1.67 2.75 1.16
H -0.65 -1.86 -1.25
H 0.60 -2.17 -0.02
H -1.08 -2.56 0.32
H -2.65 -0.68 0.53
H -2.15 0.88 0.49
H -0.30 0.31 2.13

20
transition state, 25.3 kcal/mol above the reactant
C 0.31 0.79 -1.57
N 0.39 0.58 -0.12
C 1.79 0.39 0.40
S 1.79 1.73 1.63
C -0.61 -0.38 0.43
C -0.58 -1.73 -0.27
N -1.89 0.25 0.22
O -0.29 -0.62 1.78
H 0.72 -0.06 -2.11
H -0.72 0.95 -1.84
H 0.90 1.68 -1.81
H 2.49 0.57 -0.41
H 1.93 -0.60 0.82
H 0.47 1.66 0.67
H -0.91 -1.64 -1.30
H 0.42 -2.14 -0.23
H -1.24 -2.40 0.27
H -2.62 -0.39 0.51
H -1.96 1.06 0.82
H 0.11 0.17 2.17

20
product, +12.2 kcal/mol relative to the reactant
C 0.35 0.59 -1.64
N 0.40 0.63 -0.16
C 1.82 0.52 0.40
S 1.89 1.55 1.85
C -0.62 -0.30 0.52
C -0.63 -1.66 -0.16
N -1.88 0.38 0.31
O -0.27 -0.48 1.83
H 0.82 -0.32 -1.99
H -0.69 0.64 -1.95
H 0.90 1.45 -2.02
H 2.48 0.85 -0.40
H 1.99 -0.54 0.60
H 0.15 1.57 0.15
H -1.05 -1.62 -1.16
H 0.38 -2.07 -0.19
H -1.23 -2.31 0.47
H -2.64 -0.29 0.37
H -2.01 1.04 1.06
H 0.34 0.26 2.15

Bond lengths, start to saddle to product (Å; atoms in order): S4–H14 1.34, 1.63, 2.43; N2–H14 2.91, 1.34, 1.03